Computed reactions, easiest found (gas phase, no zero-point energy; products apart; from a machine-learned potential, ±0.6 kcal/mol)

reaction, barrier, reaction energy (kcal/mol)
C=C[C@@H](C)[C@H]1CC=N1 -> C=C/N=C/C(C)C=C | 34.4 | -5.9
C=C[C@@H](C)[C@H]1CC=N1 -> C/C=C/CC1CC=N1 | 37.6 | -0.5
C=C[C@@H](C)[C@H]1CC=N1 -> C[C@@H]1CCN2C=C[C@H]12 | 56.0 | -4.8
C=C[C@@H](C)[C@H]1CC=N1 -> C1=NCC1.C=CC=C | 59.2 | 24.9
C=C[C@@H](C)[C@H]1CC=N1 -> C1=NCC1.C=C=CC | 72.2 | 37.7